Calculated reactions, lowest barriers found (gas phase, no zero-point energy; relative to separate molecules; ±3 kJ/mol)

reaction, reaction energy, barrier (kJ/mol)
C=C=CC=C.c1c[nH]cn1>>C=C1C=CC[C@H]2NC=N[C@@H]12,-154,123
C=C=CC=C.c1c[nH]cn1>>C=C/C=C1/C[C@H]2C=N[C@@H]1N2,-68,124